Computed reactant, transition state and product (electronic energies, gas phase; machine-learned potential, ±0.7 kcal/mol)

CC1=C[C@]2(F)CC[C@@]1(C)C2 → C=C.CC1=C(C)CC(F)=C1 (retro-[4+2] cycloaddition)

Reactant (Å):
C 0.475 -1.557 1.804
C 0.620 -0.488 0.777
C 1.372 0.621 0.819
C 0.986 1.449 -0.377
F 1.899 2.414 -0.733
C -0.424 2.015 -0.116
C -1.287 0.731 -0.166
C -0.250 -0.396 -0.473
C -0.846 -1.686 -0.981
C 0.697 0.370 -1.413
H 1.158 -1.395 2.636
H 0.673 -2.542 1.379
H -0.544 -1.578 2.197
H 2.017 0.962 1.615
H -0.686 2.713 -0.912
H -0.476 2.538 0.837
H -2.020 0.779 -0.971
H -1.820 0.539 0.763
H -0.066 -2.412 -1.216
H -1.428 -1.509 -1.885
H -1.509 -2.133 -0.239
H 1.585 -0.199 -1.681
H 0.196 0.756 -2.303

Transition state (Å), 51.5 kcal/mol above it:
C 0.426 -1.486 1.854
C 0.687 -0.557 0.713
C 1.459 0.616 0.783
C 1.254 1.320 -0.392
F 1.972 2.400 -0.745
C -0.771 2.098 -0.039
C -1.526 0.945 -0.106
C 0.047 -0.617 -0.527
C -0.729 -1.787 -1.040
C 0.735 0.375 -1.429
H 1.100 -1.284 2.684
H 0.551 -2.528 1.561
H -0.597 -1.373 2.221
H 1.984 0.984 1.650
H -0.688 2.749 -0.897
H -0.556 2.558 0.914
H -2.037 0.678 -1.021
H -1.907 0.481 0.793
H -0.066 -2.592 -1.366
H -1.349 -1.505 -1.890
H -1.382 -2.189 -0.267
H 1.599 -0.112 -1.898
H 0.112 0.820 -2.199

Product (Å), at 31.3 kcal/mol:
C 0.167 -1.032 2.070
C 0.782 -0.380 0.877
C 1.586 0.852 0.990
C 1.961 1.197 -0.244
F 2.704 2.250 -0.596
C -1.832 1.850 -0.465
C -2.596 0.759 -0.439
C 0.698 -0.748 -0.421
C -0.018 -1.908 -1.026
C 1.448 0.246 -1.268
H 0.925 -1.274 2.816
H -0.355 -1.948 1.808
H -0.550 -0.359 2.544
H 1.825 1.370 1.907
H -2.213 2.793 -0.832
H -0.811 1.829 -0.113
H -3.621 0.780 -0.782
H -2.215 -0.180 -0.067
H 0.665 -2.535 -1.601
H -0.798 -1.568 -1.710
H -0.485 -2.532 -0.267
H 2.261 -0.215 -1.835
H 0.790 0.745 -1.985

Changing bonds at start, saddle and product (Å; atoms numbered as listed): C4–C6 1.54, 2.20, 3.86; C7–C8 1.56, 2.26, 3.62